Calculated reaction path (gas phase, no zero-point energy; ±0.5 kcal/mol)

COC(=O)C(N)BO → COBO.NC=C=O

16
reactant, positions in Å
C 0.5 -2.4 -0.2
O 0.5 -1.0 -0.1
C -0.7 -0.4 -0.3
O -1.7 -1.0 -0.6
C -0.6 1.1 -0.3
N 0.1 1.7 -1.4
B 0.2 1.5 1.1
O -0.5 1.3 2.2
H 0.2 -2.7 -1.2
H -0.2 -2.9 0.5
H 1.5 -2.7 0.0
H -1.6 1.5 -0.2
H 1.0 1.3 -1.5
H -0.4 1.4 -2.3
H 1.3 1.9 1.0
H 0.1 1.6 3.0

16
transition state, 29.8 kcal/mol above the reactant
C 0.9 -1.9 0.5
O 0.5 -0.7 -0.1
C -1.3 -0.1 -0.9
O -2.0 -1.0 -1.0
C -0.8 1.2 -0.6
N 0.1 1.7 -1.7
B 0.2 0.5 0.7
O -0.7 0.2 1.8
H 0.7 -2.7 -0.1
H 0.4 -2.0 1.5
H 2.0 -1.8 0.7
H -1.6 1.9 -0.3
H 1.0 1.2 -1.7
H -0.3 1.6 -2.6
H 1.1 1.3 0.9
H -0.4 0.7 2.6

16
product, 6.7 kcal/mol relative to the reactant
C 0.7 -1.9 0.2
O 0.9 -0.5 0.2
C -1.9 0.3 -0.9
O -2.3 -0.7 -0.6
C -1.4 1.5 -1.3
N -0.1 1.6 -1.8
B 0.9 0.2 1.4
O 0.7 -0.4 2.5
H 0.7 -2.2 -0.8
H -0.2 -2.1 0.7
H 1.5 -2.4 0.8
H -2.0 2.4 -1.1
H 0.6 1.0 -1.4
H -0.0 1.5 -2.8
H 1.0 1.4 1.3
H 0.7 0.2 3.3

Bond lengths, start to saddle to product (Å; atoms in order): O2–C3 1.35, 2.04, 3.14; C5–B7 1.58, 1.70, 3.72; O2–B7 2.76, 1.51, 1.35


C=C=C(F)C(C)C → C=C[C@]1(F)C[C@@H]1C

16
reactant, positions in Å
C -0.4 2.0 -2.0
C 0.2 1.0 -1.3
C 0.8 0.0 -0.7
F 2.1 -0.3 -1.0
C 0.2 -0.9 0.3
C 0.9 -0.7 1.7
C -1.3 -0.6 0.5
H -0.9 1.8 -2.9
H -0.4 3.0 -1.6
H 0.4 -1.9 -0.0
H 0.8 0.3 2.1
H 0.6 -1.4 2.4
H 2.0 -0.9 1.6
H -1.5 0.4 0.8
H -1.7 -1.3 1.3
H -1.8 -0.8 -0.4

16
transition state, 55.8 kcal/mol above the reactant
C -0.3 2.1 -1.8
C -0.2 1.1 -0.9
C 0.6 0.0 -0.6
F 1.8 -0.2 -1.2
C 0.2 -1.0 0.3
C 1.0 -1.0 1.6
C -1.3 -0.7 0.5
H -0.1 1.9 -2.8
H -0.6 3.1 -1.5
H 0.2 -2.0 -0.1
H 0.9 -0.0 2.1
H 0.7 -1.8 2.3
H 2.0 -1.1 1.4
H -1.1 0.8 -0.1
H -1.7 -0.5 1.5
H -2.0 -1.1 -0.2

16
product, -5.8 kcal/mol relative to the reactant
C 0.2 2.2 -1.3
C -0.1 1.3 -0.4
C -0.1 -0.2 -0.7
F 0.2 -0.5 -2.0
C 0.3 -1.2 0.3
C 0.7 -0.8 1.7
C -1.2 -1.1 -0.1
H 0.4 1.9 -2.3
H 0.1 3.2 -1.1
H 0.8 -2.0 -0.1
H 0.2 0.0 2.1
H 0.6 -1.6 2.4
H 1.8 -0.6 1.7
H -0.4 1.6 0.6
H -1.9 -0.7 0.6
H -1.6 -1.8 -0.7

Bond lengths, start to saddle to product (Å; atoms in order): C7–H14 1.09, 1.64, 2.84; C2–H14 2.81, 1.21, 1.08; C3–C7 2.49, 2.35, 1.50